Calculated reaction energies (electronic energies, gas phase; products apart; closed-shell steps only; from a machine-learned potential, ±0.5 kcal/mol)

reaction, reaction energy (kcal/mol)
COC(=O)C1=CC(=O)C=CC1([O-])O>>COC(=O)C1=CC([O-])=CC(O)C1=O,-1
CC1=CC(O)NO1>>CC(=O)CC(=N)O,-49
CC1=CC(O)NO1>>C/C(=C/C=O)ON,9
CC1=CC(O)NO1>>CC(=O)/C=C\NO,-3
CC1=CC(O)NO1>>CC1=CC(O)[NH+]1[O-],34
CCCC(C)(C[SiH3])CCN>>C=CC(C)(C[SiH3])CCC.N,13
CCCC(C)(C[SiH3])CCN>>CCCC(C)(CC)C[SiH2]N,-30
CCCC(C)(C[SiH3])CCN>>C/C(=C\[SiH3])CCN.CCC,19
CCCC(C)(C[SiH3])CCN>>CC/C=C(/C)CCN.C[SiH3],16
CCCC(C)(C[SiH3])CCN>>CC/C=C(\C)CCN.C[SiH3],17
CCCC(C)(C[SiH3])CCN>>C=CN.CCCC(C)C[SiH3],18
C[C@H]1C[C@@H]1[CH+]CCO>>C[CH+][C@@H]1C[C@H]1CCO,1
C[C@H]1C[C@@H]1[CH+]CCO>>[CH2+][C@H]1[C@H](C)[C@@H]1CCO,7
C[C@H]1C[C@@H]1[CH+]CCO>>CC[CH+]/C=C/CCO,-1